Calculated reactions, lowest barriers found (gas phase, no zero-point energy; products apart; closed-shell steps only; machine-learned potential)

{
  "reactant": "CC(=O)C(C)(F)C1CCC1",
  "reactions_kcal_mol": [
    {
      "product": "C=C(C(C)=O)C1CCC1.F",
      "barrier": 69.0,
      "reaction_energy": 15.6,
      "error": 0.7,
      "type": "loss of hydrogen fluoride"
    },
    {
      "product": "C=C(O)C(C)(F)C1CCC1",
      "barrier": 70.8,
      "reaction_energy": 13.0,
      "error": 0.7,
      "type": "[1,3] hydrogen shift"
    },
    {
      "product": "C=C.C=CC(C)(F)C(C)=O",
      "barrier": 73.8,
      "reaction_energy": 24.6,
      "error": 2.1,
      "type": "retro-[2+2] cycloaddition"
    },
    {
      "product": "C=CCCC(C)(F)C(C)=O",
      "barrier": 78.6,
      "reaction_energy": -1.8,
      "error": 2.1
    },
    {
      "product": "C=C(CC)C(C)(F)C(C)=O",
      "barrier": 81.7,
      "reaction_energy": -3.5,
      "error": 2.1
    },
    {
      "product": "C=C[C@H](C)[C@@](C)(F)C(C)=O",
      "barrier": 84.8,
      "reaction_energy": -2.2,
      "error": 2.1
    },
    {
      "product": "CC(=O)/C(C)=C\\CCCF",
      "barrier": 92.1,
      "reaction_energy": 0.8,
      "error": 0.7
    },
    {
      "product": "CC1=CCCCOC1(C)F",
      "barrier": 95.6,
      "reaction_energy": -4.8,
      "error": 0.7
    }
  ]
}